Calculated reactions, lowest barriers found (electronic energies, gas phase; products apart; machine-learned potential, ±0.6 kcal/mol)

{
  "reactant": "CC(C)(O)C(O)([SiH3])Cl",
  "reactions_kcal_mol": [
    {
      "product": "CC(C)(O)C(=O)[SiH3].Cl",
      "barrier": 27.1,
      "reaction_energy": 10.1,
      "type": "loss of hydrogen chloride"
    },
    {
      "product": "CC(C)=C(O)Cl.O[SiH3]",
      "barrier": 37.5,
      "reaction_energy": -8.3
    },
    {
      "product": "CC(C)(O)C(O)=[SiH2].Cl",
      "barrier": 45.5,
      "reaction_energy": 37.3,
      "type": "loss of hydrogen chloride"
    },
    {
      "product": "CC(C)([SiH3])C(=O)Cl.O",
      "barrier": 48.0,
      "reaction_energy": -4.1,
      "type": "loss of water"
    },
    {
      "product": "C=C(C)C(O)([SiH3])Cl.O",
      "barrier": 64.1,
      "reaction_energy": 16.6,
      "type": "loss of water"
    }
  ]
}